Computed reactions and their energies (gas phase, no zero-point energy; reactants and products apart; from a machine-learned potential, ±0.8 kcal/mol)

**CNC#CCCSS**
- CN[C]C1CCSS1: ΔE = 0.4 kcal/mol
- CNC#CCC=S.S: ΔE = 25.1 kcal/mol

**C=NN(C(=C)C)C(O)(Br)OC**
- C#N.COC(O)(Br)N=C(C)C: ΔE = -19.2 kcal/mol
- C=C(C)/N=N/C.COC(=O)Br: ΔE = -1.0 kcal/mol
- C=NN(C(=C)C)C(=O)Br.CO: ΔE = 6.6 kcal/mol

**C=CC(P)OC.CC(C)=CSN**
- CO/C(P)=C\CC(SN)C(C)C: ΔE = -24.6 kcal/mol